Loss of methylamine, calculated reaction energy (gas phase, no zero-point energy; products apart; closed-shell steps only; ±0.6 kcal/mol)

(reaction energy; kcal/mol)
CCCCCC(=C=O)NC → CCCCC=C=C=O.CN: 28
CC(C)(F)CC(S)CN → CC(C)(F)CC=S.CN: 25
CC[C@@H](C)[C@@](C)(NC)SC → CC/C(C)=C(\C)SC.CN: 16
NCC1(CO)COC1=O → CN.O=C1OC/C1=C\O: 25
CC(O)(CN)CN → CC(=O)CN.CN: 15
COCCC(N)(O)CN → CN.COCCC(=N)O: 16